Calculated reactions, lowest barriers found (gas phase, no zero-point energy; reactants and products apart; closed-shell steps only)

Start: ClC1CCCO1.N#CC1CP1O
- C[C@@H](C#N)P(O)[C@@]1(Cl)CCCO1: Ea = 300 ± 4 kJ/mol   energy change -104 ± 4 kJ/mol

---

Start: C=C(C#CCCO)CCl
- C=C=CC(=C)CCl.C=O: Ea = 212 ± 3 kJ/mol   energy change 88 ± 3 kJ/mol
- CC(=C=C=CCO)CCl: Ea = 311 ± 3 kJ/mol   energy change 39 ± 3 kJ/mol
- CC(=C=C1CC1O)CCl: Ea = 326 ± 3 kJ/mol   energy change 78 ± 3 kJ/mol

---

Start: C/C=C(/C#N)N1CN1
- C=C/C(C#N)=N/CN: Ea = 188 ± 2 kJ/mol   energy change -138 ± 2 kJ/mol
- CC[C-](C#N)[N+]1=NC1: Ea = 218 ± 2 kJ/mol   energy change 61 ± 2 kJ/mol

---

Start: C=C1/C(=C/C)COC1(C)C
- C/C=C1\CO[C@@]2(C)C[C@@]12C: Ea = 316 ± 9 kJ/mol   energy change 37 ± 2 kJ/mol
- C/C=C(\C=O)C(C)=C(C)C: Ea = 337 ± 9 kJ/mol   energy change 6 ± 2 kJ/mol

---

Start: OC1(S[SiH3])CN1
- OC(=S)CN[SiH3]: Ea = 64 ± 2 kJ/mol   energy change -95 ± 2 kJ/mol
- O[SiH3].S=C1CN1: Ea = 127 ± 2 kJ/mol   energy change 41 ± 2 kJ/mol
- NCC(=O)S[SiH3]: Ea = 162 ± 2 kJ/mol   energy change -125 ± 2 kJ/mol
- CNC(=O)S[SiH3]: Ea = 199 ± 2 kJ/mol   energy change -166 ± 2 kJ/mol
- O=C1CN1.[SiH3]S: Ea = 202 ± 2 kJ/mol   energy change 68 ± 2 kJ/mol

---

Start: C/C=C/C#CCl.Cl[C@H]1[C@H]2C[C@@H]12
- C[C@@H](C=C=CCl)[C@]12C[C@H]1[C@H]2Cl: Ea = 234 ± 4 kJ/mol   energy change -122 ± 3 kJ/mol
- C[C@@H](C=C=CCl)[C@@]1(Cl)[C@@H]2C[C@@H]21: Ea = 242 ± 9 kJ/mol   energy change -119 ± 3 kJ/mol
- CCC=C=C(Cl)[C@H]1[C@H]2[C@@H](Cl)[C@@H]12: Ea = 279 ± 3 kJ/mol   energy change -109 ± 3 kJ/mol

---

Start: CCOB/C(=N\C)OC
- CCOBC(=O)N(C)C: Ea = 226 ± 3 kJ/mol   energy change -75 ± 3 kJ/mol
- C/N=C(\BO)OC.C=C: Ea = 290 ± 3 kJ/mol   energy change 56 ± 3 kJ/mol

---

Start: C=C=N/C=C(\C)C(C)N
- C[C@@H](N)[C@]1(C)[CH-][N+]#CC1: Ea = 257 ± 3 kJ/mol   energy change 184 ± 9 kJ/mol
- C=C=NC[C@@]1(C)N[C@H]1C: Ea = 318 ± 3 kJ/mol   energy change 48 ± 3 kJ/mol
- C[C@@H](N)[C@]1(C)C=CN=C1: Ea = 331 ± 9 kJ/mol   energy change -92 ± 3 kJ/mol
- C=C/N=C/[C@@]1(C)C[C@@H]1N: Ea = 368 ± 3 kJ/mol   energy change 0 ± 3 kJ/mol

---

Start: C=CNC(CCNC)OC
- CC=N.CNC/C=C/OC: Ea = 236 ± 3 kJ/mol   energy change 81 ± 3 kJ/mol
- C=C.CNCCC(=N)OC: Ea = 315 ± 3 kJ/mol   energy change 27 ± 3 kJ/mol
- CN[C@@H]1C[C@H](OC)N[C@H]1C: Ea = 380 ± 3 kJ/mol   energy change -65 ± 3 kJ/mol
- C=C/N=C/OC.CCNC: Ea = 419 ± 3 kJ/mol   energy change 47 ± 3 kJ/mol

---

Start: C/C(Cl)=C\CCO
- C=CC(C)Cl.C=O: Ea = 209 ± 2 kJ/mol   energy change 89 ± 2 kJ/mol
- CC1(Cl)CCCO1: Ea = 312 ± 2 kJ/mol   energy change -67 ± 2 kJ/mol
- C/C=C(\C)Cl.C=O: Ea = 390 ± 2 kJ/mol   energy change 80 ± 2 kJ/mol

---

Start: CC1=C(F)CN[SiH2]C1
- CC1=C(F)C[NH2+][SiH2][CH-]1: Ea = 269 ± 2 kJ/mol   energy change 208 ± 2 kJ/mol
- C/C(C[SiH3])=C(\F)C=N: Ea = 328 ± 2 kJ/mol   energy change 131 ± 2 kJ/mol
- CC1=C=CN[SiH2]C1.F: Ea = 351 ± 2 kJ/mol   energy change 169 ± 2 kJ/mol

---

Start: C=C(S)SC(=S)NC(=O)CC
- C=C=S.CCC(=O)NC(=S)S: Ea = 125 ± 3 kJ/mol   energy change 87 ± 3 kJ/mol
- C=C(S)S/C(S)=N\C(=O)CC: Ea = 150 ± 3 kJ/mol   energy change 51 ± 3 kJ/mol
- CC(=S)S.CCC(=O)N=C=S: Ea = 161 ± 3 kJ/mol   energy change 32 ± 3 kJ/mol
- C=C(S)SC(=S)/N=C(/O)CC: Ea = 176 ± 3 kJ/mol   energy change 41 ± 3 kJ/mol
- C=C(S)S.CCC(=O)N=C=S: Ea = 212 ± 4 kJ/mol   energy change 73 ± 3 kJ/mol
- CCC(=O)NC1SCC(=S)S1: Ea = 213 ± 4 kJ/mol   energy change -62 ± 3 kJ/mol